Computed barriers and reaction energies (gas phase, electronic energies; products apart; ±0.5 kcal/mol)

reactant: CC(/C(N)=C\[SH:2])=[CH2:1]
product: CC(=C(N)C=[S:2])[CH3:1]
bonds: broken S2–H3; formed C1–H3
barrier: 23.0 kcal/mol
reaction energy: -8.8 kcal/mol

reactant: C=C(C)/[C:1](N)=[CH:2]\[SH:3]
product: C=C(C)[C:1]1(N)[CH2:2][S:3]1
bonds: broken S3–H4; formed C1–S3, C2–H4
barrier: 40.7 kcal/mol
reaction energy: -1.1 kcal/mol

reactant: CC(/C(N)=[CH:2]\S)=[CH2:1]
product: CC1=C(N)[CH:2](S)[CH2:1]1
bonds: formed C1–C2
barrier: 45.3 kcal/mol
reaction energy: +3.1 kcal/mol

reactant: C[C:2](/C(=C\S)[NH2:3])=[CH2:1]
product: C[C:2]1([CH3:1])/C(=C\S)[NH:3]1
bonds: broken N3–H4; formed C1–H4, C2–N3
barrier: 68.9 kcal/mol
reaction energy: +20.1 kcal/mol

reactant: C=[C:1](/C(N)=C\[SH:3])[CH3:2]
product: C=[C:1]=C(N)C=[S:3].[CH4:2]
bonds: broken C1–C2, S3–H4; formed C2–H4
barrier: 77.3 kcal/mol
reaction energy: +27.9 kcal/mol